Isomers, calculated energies in kcal/mol (gas phase, electronic energies; best shapes found; ±0.6 kcal/mol)

O=CCCC(=O)O  0
C=CCOC(=O)O  10
O=C(O)OC1CC1  17

C#CSCCC  0
[C]1CCCCS1  9
C=[C-]/[S+]=C\CC  34

CNP(N)C1=CC=C(C)C1  0
C=C(C)CC#CP(N)NC  32
C=C(C)C=C=[C-]P(N)[NH2+]C  66

C/C(O)=C/C(=O)Cl  0
CC(=O)/C=C(\O)Cl  8
CC(O)=C=C(O)Cl  46

FC12C=C1CCN2  0
FC1C2=C1NCC2  6
C=[NH+][C-]1C(=C)C1F  22

C[C@@]12N=CC[C@]1(O)CCN2  0
C/C=N/C1(C)NCCC1=O  8
C=CNC1(C)NCCC1=O  12
C=CNC1(C)NCC=C1O  21
C=CN[C@@]1(C)N2CC[C@@]21O  52
C=C[N-]C1(C)[NH2+]CCC1=O  53

CC(=O)/C(=N/Cl)NO  0
CC1(O)ON(Cl)C1=N  14
CC1(Cl)ON=C1NO  32
CC1=C(NO)N(Cl)O1  66

C/C=C1/COC/C1=C/O  0
C/C=C(\C=C=O)COC  5
C=CC(=C=CO)COC  30
C/C=C(\C#CO)COC  35
C/C=C1\C(=C/O)C1OC  40

NCC1=NCO[C@@H](CBr)[C@H]1N  0
C=N/C(CN)=C(/N)C(O)CBr  8
N[C@@H]1[C@H](CBr)OCN[C@@]12CN2  13
NC/C(=N/CO)C(N)/C=C/Br  22

N[C@@H]1NC(=S)[C@H]2CCCP12  0
N[C@@H]1N=C(S)[C@H]2CCCP12  11
N=CP1CCCC1C(N)=S  11
NC1=[NH+][C@H]([S-])[C@H]2CCCP12  24
N=CP1CCCC1C(=N)S  27